Easiest computed reactions found for ClCC1CS1, by partner (gas phase, electronic energies; reactants and products apart; ±0.02 eV)

- hydrogen chloride → SCC(Cl)CCl (barrier 1.88 eV, reaction energy -0.66 eV)
- hydrogen fluoride → FC(CS)CCl (barrier 2.06 eV, reaction energy -0.45 eV)
- cyclopentadiene → ClC[C@@H]1C[C@@H]2C=C[C@@H](C2)S1 (barrier 2.17 eV, reaction energy -1.39 eV)
- hydrazoic acid → C=CCCl.N=NN=S (barrier 2.08 eV, reaction energy 2.03 eV)
- hydrogen bromide → SCC(Br)CCl (barrier 1.63 eV, reaction energy -0.78 eV)
- boron trifluoride → FB(F)SCC(F)CCl (barrier 1.88 eV, reaction energy 0.42 eV)